Substituent effects on [R]CC(=N)OC ([1,3] hydrogen shift), calculated (gas phase, electronic energies; closed-shell steps only; lowest routes found; machine-learned potential)

R = mercapto: COC(=N)CS → CO/C(N)=C\S

R,barrier / kJ/mol,reaction energy / kJ/mol
H,301 ± 1,+52 ± 2
bromo,285 ± 2,+67 ± 2
mercapto,284 ± 2,+60 ± 2
dimethylamino,306 ± 2,+75 ± 2
fluoromethyl,286 ± 2,+56 ± 2
allyl,300 ± 2,+62 ± 2
methylthio,289 ± 2,+62 ± 2
chloro,288 ± 2,+67 ± 2
4-fluorophenyl,283 ± 4,+52 ± 4
4-(trifluoromethyl)phenyl,275 ± 4,+47 ± 4
2-furyl,280 ± 3,+47 ± 3
amino,304 ± 2,+60 ± 2
cyano,252 ± 2,+17 ± 2
2-hydroxyethyl,300 ± 2,+57 ± 2